Computed activation energies (gas phase, no zero-point energy; relative to separate molecules; closed-shell steps only; from a machine-learned potential)

From CC(=N)C12O[S+]1[C-]2C.COC(F)CP
  CO[C@@H](F)CPN/C(C)=C1/OS[C@H]1C   activation energy 36.9 ± 2.2 kcal/mol

* * *

From C=C(CC)CC(C)(O)CC
  C=C(C)CC.C=C(O)CC   activation energy 61.8 ± 0.4 kcal/mol
  CC[C@@]1(C)C[C@@](C)(CC)O1   activation energy 62.0 ± 0.4 kcal/mol
  C=C(C)CC.CCC(C)=O   activation energy 82.8 ± 0.4 kcal/mol
  C=C(CC)CC(C)=O.CC   activation energy 85.8 ± 0.4 kcal/mol
  CC[C@@H]1CC[C@](O)(CC)C1   activation energy 106.1 ± 0.5 kcal/mol

* * *

From CN1CSC1(O)Cl
  CN1CSC1=O.Cl   activation energy 5.8 ± 0.5 kcal/mol
  CN(CS)C(=O)Cl   activation energy 30.0 ± 0.5 kcal/mol
  C=[N+](C)C(O)([S-])Cl   activation energy 32.7 ± 0.5 kcal/mol
  C/[N+](C[S-])=C(\O)Cl   activation energy 33.6 ± 0.5 kcal/mol
  CNCSC(=O)Cl   activation energy 35.3 ± 0.5 kcal/mol

* * *

From C=C1NCN2CC1C2=O
  C=C1C=C([O-])[N+](=C)CN1   activation energy 34.5 ± 0.7 kcal/mol
  C=CC(=C)NCN=C=O   activation energy 45.1 ± 0.6 kcal/mol
  CC1=NCN2CC1C2=O   activation energy 61.5 ± 0.6 kcal/mol
  C=C1NC=NCC1C=O   activation energy 62.8 ± 0.6 kcal/mol
  C=C1NCN2CC1=C2O   activation energy 98.4 ± 0.6 kcal/mol